Calculated reactions (gas phase, no zero-point energy; relative to separate molecules; closed-shell steps only; from a machine-learned potential)

reactant: C=NC.NO
product: CNCON
barrier: 158 ± 1 kJ/mol

reactant: C=NC.NO
product: CNCNO
barrier: 208 ± 2 kJ/mol

---

reactant: N=NC(=S)C(P)Br
product: N#N.PC(Br)[C]S
barrier: 73 ± 2 kJ/mol

reactant: N=NC(=S)C(P)Br
product: PC(Br)C1=NNS1
barrier: 131 ± 2 kJ/mol

reactant: N=NC(=S)C(P)Br
product: [N-]=NC(=[SH+])C(P)Br
barrier: 143 ± 9 kJ/mol

reactant: N=NC(=S)C(P)Br
product: [S-]C1=N[NH2+]PC1Br
barrier: 158 ± 2 kJ/mol

reactant: N=NC(=S)C(P)Br
product: Br.N=NC(=S)C=P
barrier: 199 ± 9 kJ/mol

---

reactant: CCC(S)[SiH2]NC
product: CCC[SiH](S)NC
barrier: 252 ± 2 kJ/mol

reactant: CCC(S)[SiH2]NC
product: CC[CH-][SH+][SiH2]NC
barrier: 260 ± 2 kJ/mol

reactant: CCC(S)[SiH2]NC
product: CCC=S.CN[SiH3]
barrier: 265 ± 2 kJ/mol

reactant: CCC(S)[SiH2]NC
product: C/C=C\[SiH2]NC.S
barrier: 294 ± 2 kJ/mol

reactant: CCC(S)[SiH2]NC
product: C/C=C/[SiH2]NC.S
barrier: 296 ± 2 kJ/mol

reactant: CCC(S)[SiH2]NC
product: CC/C=[SiH]\NC.S
barrier: 359 ± 2 kJ/mol

---

reactant: C1=CC(C2CCC2)C=CO1
product: C#C.O=C/C=C\C1CCC1
barrier: 309 ± 2 kJ/mol

reactant: C1=CC(C2CCC2)C=CO1
product: C=C/C(=C\C=O)C1CCC1
barrier: 438 ± 2 kJ/mol

---

reactant: C=C=NC(=S)C(C)C(=N)O
product: C#C/N=C(\S)C(C)C(=N)O
barrier: 124 ± 3 kJ/mol

reactant: C=C=NC(=S)C(C)C(=N)O
product: C=C=NC(=S)C(C)C(N)=O
barrier: 148 ± 3 kJ/mol

reactant: C=C=NC(=S)C(C)C(=N)O
product: C=CC(=N)O.C=CN=C=S
barrier: 196 ± 3 kJ/mol

reactant: C=C=NC(=S)C(C)C(=N)O
product: CC#N.CC(=C=S)C(=N)O
barrier: 200 ± 3 kJ/mol

reactant: C=C=NC(=S)C(C)C(=N)O
product: C=C=N/C(S)=C/C.N#CO
barrier: 224 ± 3 kJ/mol

---

reactant: CSC/N=C\c1ccco1
product: CS/C=N\C=C1/CC=CO1
barrier: 187 ± 3 kJ/mol

reactant: CSC/N=C\c1ccco1
product: CS/C=N/C=C=C/C=C\O
barrier: 383 ± 9 kJ/mol

reactant: CSC/N=C\c1ccco1
product: CSCN=C=C=C/C=C\O
barrier: 468 ± 3 kJ/mol

---

reactant: C=C1C(Cl)=C[C@@H]2C[C@H]1[C@@H]2O
product: CC1=CCC(C=O)C=C1Cl
barrier: 165 ± 3 kJ/mol

reactant: C=C1C(Cl)=C[C@@H]2C[C@H]1[C@@H]2O
product: C=C1[C@H](Cl)C=CC[C@H]1C=O
barrier: 178 ± 3 kJ/mol

reactant: C=C1C(Cl)=C[C@@H]2C[C@H]1[C@@H]2O
product: C=C1[C@H]2C[C@H]3C[C@]1(Cl)O[C@H]32
barrier: 286 ± 9 kJ/mol

reactant: C=C1C(Cl)=C[C@@H]2C[C@H]1[C@@H]2O
product: C=C1CCC(C=O)C=C1Cl
barrier: 327 ± 3 kJ/mol

---

reactant: CC(=O)NC/N=C/CC(=O)O
product: C=NC(CC(=O)O)OC(C)=N
barrier: 172 ± 3 kJ/mol

reactant: CC(=O)NC/N=C/CC(=O)O
product: CC(=O)NCN/C=C/C(=O)O
barrier: 244 ± 3 kJ/mol

reactant: CC(=O)NC/N=C/CC(=O)O
product: C=C(O)NC/N=C/CC(=O)O
barrier: 285 ± 3 kJ/mol

reactant: CC(=O)NC/N=C/CC(=O)O
product: C.O=C=NC/N=C/CC(=O)O
barrier: 369 ± 3 kJ/mol